Calculated barriers (gas phase, electronic energies; relative to separate molecules; closed-shell steps only)

**CC(Cl)NO.FC1=CCN=N1**

| product | barrier (kJ/mol) | kind |
|---|---|---|
| CC(Cl)(NO)[NH+]1CC=C(F)[N-]1 | 186 ± 9 | addition |

**CCCC1NC(C)=C1CC**

| product | barrier (kJ/mol) | kind |
|---|---|---|
| CCC/C=C(\CC)C(C)=N | 125 ± 3 | ring opening |
| CCC.CCC1=C(C)N=C1 | 393 ± 3 |  |

**CCC(Cl)(CN)OC**

| product | barrier (kJ/mol) | kind |
|---|---|---|
| C/C=C(/CN)OC.Cl | 160 ± 2 | loss of hydrogen chloride |
| CCC(=O)C[NH2+]C.[Cl-] | 274 ± 2 | loss of chloride |
| CCC(=O)CN.CCl | 299 ± 2 | loss of chloromethane |
| C/C=C(/Cl)CN.CO | 317 ± 2 | loss of methanol |
| C.CCC(=O)C(N)Cl | 341 ± 2 | loss of methane |
| C=N.CCC(Cl)OC | 446 ± 2 |  |